Computed reactions, easiest found (electronic energies, gas phase; products apart; closed-shell steps only)

Reactant: Cn1[nH]c(=N)c(C#N)c1N
Product: Cn1nc(N)c(C#N)c1N
Barrier: 189 ± 3 kJ/mol
Reaction energy: -81 ± 3 kJ/mol

Reactant: Cn1[nH]c(=N)c(C#N)c1N
Product: CN1NC(=N)C(=C=N)C1=N
Barrier: 237 ± 3 kJ/mol
Reaction energy: 119 ± 3 kJ/mol

Reactant: Cn1[nH]c(=N)c(C#N)c1N
Product: C[NH+]1NC(=N)[C-](C#N)C1=N
Barrier: 265 ± 3 kJ/mol
Reaction energy: 138 ± 3 kJ/mol

Reactant: Cn1[nH]c(=N)c(C#N)c1N
Product: CN1N=C([NH-])C(C#N)C1=[NH2+]
Barrier: 279 ± 3 kJ/mol
Reaction energy: 97 ± 3 kJ/mol

Reactant: Cn1[nH]c(=N)c(C#N)c1N
Product: C=N/C(N)=C(/C#N)C(=N)N
Barrier: 299 ± 4 kJ/mol
Reaction energy: -24 ± 3 kJ/mol

Reactant: O[C@@H]1CC[C@H](S)C1
Product: C1C[C@@H]2S[C@@H]2C1.O
Barrier: 285 ± 2 kJ/mol
Reaction energy: 29 ± 2 kJ/mol

Reactant: O[C@@H]1CC[C@H](S)C1
Product: O.SC1C=CCC1
Barrier: 285 ± 2 kJ/mol
Reaction energy: 50 ± 2 kJ/mol

Reactant: O[C@@H]1CC[C@H](S)C1
Product: O.SC1CC=CC1
Barrier: 289 ± 2 kJ/mol
Reaction energy: 53 ± 2 kJ/mol

Reactant: O[C@@H]1CC[C@H](S)C1
Product: CC(O)CCC=S
Barrier: 317 ± 2 kJ/mol
Reaction energy: 62 ± 2 kJ/mol

Reactant: O[C@@H]1CC[C@H](S)C1
Product: CCC(O)CC=S
Barrier: 323 ± 2 kJ/mol
Reaction energy: 60 ± 2 kJ/mol

Reactant: O[C@@H]1CC[C@H](S)C1
Product: OC1CCC(=S)C1.[H][H]
Barrier: 350 ± 2 kJ/mol
Reaction energy: 124 ± 2 kJ/mol

Reactant: O[C@@H]1CC[C@H](S)C1
Product: CCC(S)CC=O
Barrier: 357 ± 2 kJ/mol
Reaction energy: 27 ± 2 kJ/mol

Reactant: O[C@@H]1CC[C@H](S)C1
Product: CC(S)CCC=O
Barrier: 361 ± 2 kJ/mol
Reaction energy: 25 ± 2 kJ/mol

Reactant: C[C@@H]1C[C@](C)(Br)[C@]1(Cl)Br
Product: CC1=C(Br)C(C)(Br)C1.Cl
Barrier: 233 ± 3 kJ/mol
Reaction energy: 63 ± 3 kJ/mol

Reactant: C[C@@H]1C[C@](C)(Br)[C@]1(Cl)Br
Product: Br.C=C1C[C@@H](C)[C@@]1(Cl)Br
Barrier: 234 ± 3 kJ/mol
Reaction energy: 93 ± 3 kJ/mol

Reactant: C[C@@H]1C[C@](C)(Br)[C@]1(Cl)Br
Product: Br.CC1=C[C@@H](C)[C@@]1(Cl)Br
Barrier: 237 ± 3 kJ/mol
Reaction energy: 86 ± 3 kJ/mol

Reactant: C[C@@H]1C[C@](C)(Br)[C@]1(Cl)Br
Product: C=C(Br)C[C@@H](C)[C@@H](Cl)Br
Barrier: 263 ± 9 kJ/mol
Reaction energy: -6 ± 3 kJ/mol

Reactant: C[C@@H]1C[C@](C)(Br)[C@]1(Cl)Br
Product: C=CC[C@](C)(Br)[C@H](Cl)Br
Barrier: 359 ± 3 kJ/mol
Reaction energy: 4 ± 3 kJ/mol

Reactant: CC/C(F)=C(\C=N\P)OC
Product: C/C=C(F)\C(=C/NP)OC
Barrier: 133 ± 3 kJ/mol
Reaction energy: 2 ± 3 kJ/mol

Reactant: CC/C(F)=C(\C=N\P)OC
Product: COC1=CN(P)[C@@H](C)[C@H]1F
Barrier: 299 ± 3 kJ/mol
Reaction energy: -52 ± 3 kJ/mol

Reactant: CC/C(F)=C(\C=N\P)OC
Product: C=C(F)/C(=C\N(C)P)OC
Barrier: 301 ± 3 kJ/mol
Reaction energy: 46 ± 3 kJ/mol

Reactant: CC/C(F)=C(\C=N\P)OC
Product: CC=C=C(/C=N/P)OC.F
Barrier: 313 ± 3 kJ/mol
Reaction energy: 102 ± 3 kJ/mol

Reactant: CCC#CPO
Product: CCC1=CP1O
Barrier: 234 ± 9 kJ/mol
Reaction energy: -29 ± 2 kJ/mol

Reactant: CCC#CPO
Product: CC=C=C=PO.[H][H]
Barrier: 265 ± 2 kJ/mol
Reaction energy: 143 ± 2 kJ/mol

Reactant: CCC#CPO
Product: C#CCC.O=P
Barrier: 271 ± 2 kJ/mol
Reaction energy: 131 ± 2 kJ/mol

Reactant: CCC#CPO
Product: CC=C=C=P.O
Barrier: 271 ± 2 kJ/mol
Reaction energy: 140 ± 2 kJ/mol

Reactant: CCC#CPO
Product: CCC(O)=C=P
Barrier: 282 ± 2 kJ/mol
Reaction energy: 57 ± 2 kJ/mol

Reactant: CCC#CPO
Product: C#CPO.C=C
Barrier: 467 ± 2 kJ/mol
Reaction energy: 131 ± 2 kJ/mol

Reactant: CCCC#CN=C=CO
Product: CCCC#C[NH+]=C=C[O-]
Barrier: 164 ± 3 kJ/mol
Reaction energy: 59 ± 3 kJ/mol

Reactant: CCCC#CN=C=CO
Product: CCC/C=C1N=C\1C=O
Barrier: 192 ± 3 kJ/mol
Reaction energy: -46 ± 3 kJ/mol

Reactant: CCCC#CN=C=CO
Product: CCCC#C/N=C\C=O
Barrier: 219 ± 3 kJ/mol
Reaction energy: -102 ± 3 kJ/mol

Reactant: CCCC#CN=C=CO
Product: CCCC1=C=N[C]C1O
Barrier: 256 ± 3 kJ/mol
Reaction energy: 153 ± 3 kJ/mol

Reactant: CCCC#CN=C=CO
Product: CCCC=C=NC#CO
Barrier: 289 ± 3 kJ/mol
Reaction energy: 13 ± 3 kJ/mol